Calculated reaction energies (gas phase, no zero-point energy; relative to separate molecules; ±0.8 kcal/mol)

CNC1=C(F)C1.O[C@]12C[C@H]1N2
1. CN[C@H]1C[C@]1(F)O[C@]12C[C@H]1N2; energy change -43.9 kcal/mol  (addition)